Isomers, calculated energies in eV (electronic energies, gas phase; best shapes found; ±0.02 eV)

isomer,energy
CC(=O)C(C)C#N,0.00
C/C(O)=C(\C)C#N,0.14
CC(=N)C(C)=C=O,0.67
CC(=O)C(C)=C=N,0.80
Cc1cnoc1C,0.97
C=C(O)C(C)=C=N,1.49
C/C(O)=C1/CC1=N,2.26